Calculated relative energies of isomers, kJ/mol (electronic energies, gas phase; best shapes found; ±1.8 kJ/mol)

| isomer | energy |
|---|---|
| C=C(C)C(=O)F | 0 |
| C/C(C=O)=C\F | 72 |
| C=C(C=O)CF | 85 |
| CC(=C=O)CF | 92 |
| O=C1CC1CF | 178 |
| C[C@@H]1C(=O)[C@@H]1F | 202 |
| CC1=C(O)C1F | 221 |
| OC1=C(CF)C1 | 269 |

| isomer | energy |
|---|---|
| N#CCC(=O)C(=O)Cl | 0 |
| O=C1CC(Cl)=NC1=O | 1 |
| N#C/C=C(\O)C(=O)Cl | 2 |
| N#C/C=C(/O)C(=O)Cl | 5 |
| N=C=CC(=O)C(=O)Cl | 65 |